[1,3] hydrogen shift, calculated (gas phase, no zero-point energy; closed-shell steps only; machine-learned potential)

barrier, reaction energy in eV
- O=CCCCC(=O)O → O=C(O)CC/C=C\O: 3.23 ± 0.01, +0.22 ± 0.01
- CC(=C=C(O)O)CO → C/C(=C/C(=O)O)CO: 1.25 ± 0.01, -1.93 ± 0.01
- O=CC(Br)CC(=O)O → O=C(O)C/C(Br)=C\O: 3.13 ± 0.02, +0.43 ± 0.02
- COC(=O)CCC=O → CO/C(O)=C\CC=O: 3.20 ± 0.01, +1.27 ± 0.01
- CS(=O)(=O)C(C=O)CF → C=S(=O)(O)C(C=O)CF: 2.79 ± 0.03, +2.03 ± 0.03
- CC(C=O)S(C)=O → C/C(=C/O)S(C)=O: 1.91 ± 0.02, +0.02 ± 0.02